Lowest calculated barriers found (gas phase, no zero-point energy; relative to separate molecules; machine-learned potential)

reaction, reaction energy, barrier (kJ/mol)
C1=C2OOC2C1.C=C(N)CO>>[NH2+]=C(CO)COC1=CCC1[O-]  -207 ± 9  -9 ± 3
C1=C2OOC2C1.C=C(N)CO>>N=C(CO)C[C@@]12CC[C@@H]1OO2  -293 ± 3  19 ± 3
C[BH-](C)CC#[O+]>>CB(C)CC=O  -119 ± 2  33 ± 2
C[BH-](C)CC#[O+]>>CBCC(C)=O  -98 ± 2  84 ± 2
C[BH-](C)CC#[O+]>>CB(C)C(C)=O  -107 ± 2  117 ± 2